Computed reactions and their energies (electronic energies, gas phase; relative to separate molecules; from a machine-learned potential, ±0.6 kcal/mol)

C#CC(C)=N.C=CC=C

| product | reaction energy (kcal/mol) | kind |
|---|---|---|
| CC(=N)C1=CCC=CC1 | -62 | [4+2] cycloaddition |
| C=CC1C=C=C(C)NC1 | -9 | [4+2] cycloaddition |
| C#CC(=C)NC(C)C=C | -13 | addition |